Easiest reactions found, calculated (electronic energies, gas phase; reactants and products apart)

reactant: N[C@@H]1[C@H]2ON12.O=CC1CCC1
product: O=C[C@H]1NN1[C@H](O)C1CCC1
reaction energy: -55.6 ± 0.8 kcal/mol
barrier: 17.5 ± 0.8 kcal/mol

reactant: C[C@@]1(F)NC[C@H]1S
product: C[C@@]1(F)[NH2+]C[C@H]1[S-]
reaction energy: 27.0 ± 0.5 kcal/mol
barrier: 29.8 ± 0.5 kcal/mol

reactant: C[C@@]1(F)NC[C@H]1S
product: CC(F)NCC=S
reaction energy: -0.8 ± 0.5 kcal/mol
barrier: 69.4 ± 0.5 kcal/mol

reactant: C[C@@]1(F)NC[C@H]1S
product: CNC(C)(F)C=S
reaction energy: 0.5 ± 0.5 kcal/mol
barrier: 71.4 ± 0.5 kcal/mol

reactant: S=C(Br)C1=CCOC1
product: BrC1=C2COCC2S1
reaction energy: 17.8 ± 0.6 kcal/mol
barrier: 39.1 ± 0.6 kcal/mol

reactant: S=C(Br)C1=CCOC1
product: [S-]/C(Br)=C1/CC=[O+]C1
reaction energy: 40.2 ± 0.6 kcal/mol
barrier: 50.3 ± 0.6 kcal/mol

reactant: S=C(Br)C1=CCOC1
product: Br.S=C=C1C=COC1
reaction energy: 22.0 ± 0.6 kcal/mol
barrier: 50.6 ± 0.6 kcal/mol

reactant: S=C(Br)C1=CCOC1
product: C=C(CC=O)C(=S)Br
reaction energy: -0.1 ± 0.6 kcal/mol
barrier: 52.3 ± 0.6 kcal/mol

reactant: S=C(Br)C1=CCOC1
product: S=C(Br)c1ccoc1.[H][H]
reaction energy: 13.7 ± 0.6 kcal/mol
barrier: 56.1 ± 0.6 kcal/mol

reactant: C=C1PCOC1=C=O
product: O=C1CC2=C1OCP2
reaction energy: -2.8 ± 0.6 kcal/mol
barrier: 29.9 ± 0.6 kcal/mol

reactant: C=C1PCOC1=C=O
product: C=C1[P-]COC1C#[O+]
reaction energy: 24.2 ± 2.1 kcal/mol
barrier: 54.0 ± 0.8 kcal/mol

reactant: C=C1PCOC1=C=O
product: C=PC(=C)C(O)=C=O
reaction energy: 5.7 ± 0.6 kcal/mol
barrier: 58.9 ± 0.6 kcal/mol

reactant: C=C1PCOC1=C=O
product: C=C1[P-]C[O+]=C1C=O
reaction energy: 14.2 ± 2.1 kcal/mol
barrier: 59.8 ± 2.1 kcal/mol